Calculated relative energies of isomers, eV (gas phase, no zero-point energy; best shapes found; ±0.03 eV)

isomer,energy
CC1C=C(P(C)C)CO1,0.00
CP(C)C1(C)C=COC1,0.04
C=C(CCC=O)P(C)C,0.13
C=COCC(=C)P(C)C,0.87
C=C([CH-]/[O+]=C\C)P(C)C,2.49

isomer,energy
CCCSC(O)(F)N(C)[SiH3],0.00
CCSC(F)(OC)N(C)[SiH3],0.35
CCC(F)(OC)SN(C)[SiH3],0.72
CC[N+](C)([SiH3])C(F)([S-])OC,1.41

isomer,energy
C[C@@H]1CN[C@@H]([C@@H](N)O)C1,0.00
C[C@@H]1C[NH2+][C@@H]([C-](N)O)C1,2.86
C[C@H]1[CH-][C@H]([C@@H](N)O)[NH2+]C1,3.16

isomer,energy
CCC(Cl)/C(C)=C/Cl,0.00
C/C(=C\Cl)C(C)CCl,0.07
C[C@@]1(CCl)CC[C@H]1Cl,0.12